Easiest computed reactions found for N#C/C=C/C=O, by partner (gas phase, no zero-point energy; relative to separate molecules; machine-learned potential, ±3 kJ/mol)

| partner | products | barrier (kJ/mol) | reaction energy (kJ/mol) |
|---|---|---|---|
| ozone | N#C[C@H]1OOO[C@@H]1C=O | 25 | -188 |
| phosphaethene | N#CC1C=COPC1 | 49 | -191 |
| formonitrile oxide | N#C[C@H]1ON=C[C@@H]1C=O | 51 | -154 |
| isoprene | CC1=CC[C@H](C#N)[C@@H](C=O)C1 | 60 | -179 |
| methyl azide | CN1N=N[C@H](C=O)[C@H]1C#N | 61 | -93 |
| methyl vinyl ether | CO[C@H]1C[C@H](C#N)C=CO1 | 74 | -141 |
| hydrogen fluoride | N#CC(F)/C=C\O | 117 | +5 |
| silane | N#CC/C=C\O[SiH3] | 124 | -180 |
| imidazole | N#CC(/C=C\O)c1cnc[nH]1 | 132 | -66 |
| N,N-dimethylvinylamine | CC(/C(C#N)=C\C=O)N(C)C | 152 | -85 |